Computed reactant, transition state and product (gas phase, no zero-point energy; machine-learned potential, ±0.6 kcal/mol)

C=[OH+].C[Si](C)(Cl)CO → C[Si](C)(Cl)C(O)C=[OH+].[H][H]

Start (Å)
C -0.151 -1.497 -0.069
Si 0.706 -0.000 -0.808
C -0.449 1.047 -1.786
C 2.270 -0.475 -1.654
Cl 1.327 1.172 0.864
O -1.313 -1.093 0.683
H 0.530 -2.075 0.558
H -0.448 -2.140 -0.903
H -1.341 1.303 -1.215
H 0.032 1.969 -2.111
H -0.766 0.500 -2.675
H 2.821 0.409 -1.973
H 2.916 -1.068 -1.008
H 2.041 -1.065 -2.543
H -1.937 -1.823 0.681
C -1.508 0.817 3.015
O -0.647 1.707 2.930
H -2.210 0.911 3.838
H -1.530 0.008 2.278
H -0.003 1.556 2.151

Saddle point (Å), 48.2 kcal/mol above the start
C -0.553 -0.801 0.329
Si 0.374 0.623 -0.639
C -0.491 0.789 -2.250
C 2.169 0.230 -0.698
Cl 0.034 2.314 0.491
O -1.878 -0.973 -0.079
H -0.840 -1.445 1.830
H 0.044 -1.719 0.262
H -1.547 1.009 -2.106
H -0.041 1.605 -2.818
H -0.400 -0.122 -2.843
H 2.711 1.038 -1.192
H 2.595 0.091 0.294
H 2.334 -0.681 -1.276
H -2.015 -1.843 -0.463
C -0.655 -0.311 1.910
O 0.539 -0.056 2.513
H -1.316 -0.950 2.671
H -1.421 0.463 1.832
H 0.698 0.896 2.487

Product (Å), 9.5 kcal/mol from the start
C -0.486 -0.645 0.402
Si 0.381 0.791 -0.795
C -0.515 0.524 -2.379
C 2.184 0.459 -0.785
Cl -0.055 2.603 0.008
O -1.851 -0.718 0.174
H -1.765 -1.941 3.238
H 0.117 -1.518 0.140
H -1.568 0.792 -2.306
H -0.063 1.181 -3.126
H -0.413 -0.500 -2.738
H 2.670 1.215 -1.405
H 2.615 0.524 0.212
H 2.410 -0.521 -1.206
H -2.026 -0.869 -0.759
C -0.201 -0.068 1.645
O 0.960 -0.220 2.193
H -2.176 -1.820 2.630
H -0.943 0.567 2.120
H 1.065 0.324 2.987

Changing bonds at start, saddle and product (Å; atoms numbered as listed): C1–H7 1.09, 1.66, 3.37; C16–H18 1.08, 1.19, 2.82; C1–C16 4.09, 1.66, 1.40; H7–H18 5.21, 1.09, 0.74